Loss of hydrogen, calculated (electronic energies, gas phase; products apart; closed-shell steps only)

(reaction energy, barrier; kJ/mol)
- CC(O)C[SiH2]CN → C[C@H](O)C[Si@H]1CN1.[H][H]: 142 ± 2, 322 ± 2
- C[SiH2]C(O)C(N)=O → C[Si@H]1O[C@H]1C(N)=O.[H][H]: 81 ± 2, 264 ± 2
- SC1=CCCOC1 → S=C1C=CCOC1.[H][H]: 126 ± 2, 325 ± 2
- C=C(CCNC)CN[SiH3] → C=C1CN[SiH2]C1CNC.[H][H]: 54 ± 3, 302 ± 3
- CC(N(C)C)C(C)(C)C → C=[N+]([CH2-])C(C)C(C)(C)C.[H][H]: 247 ± 3, 290 ± 3
- FC1=CPC1 → FC1=CP=C1.[H][H]: 250 ± 2, 299 ± 1
- C=C1NCCN=C1N → C=C1C(N)=NC2CN12.[H][H]: 189 ± 2, 364 ± 2
- CC(O)C(=O)S → CC(=O)C(=O)S.[H][H]: 102 ± 2, 390 ± 2
- CC(F)(F)CSCO → CC(F)(F)CSC=O.[H][H]: 76 ± 2, 375 ± 2
- CCC1(C)CC=CC1 → CCC1(C)C=CC=C1.[H][H]: 135 ± 1, 277 ± 1